Loss of acetone: 6 computed examples (gas phase, no zero-point energy; products apart; closed-shell steps only; ±3 kJ/mol)

(barrier, reaction energy; kJ/mol)
C=NCOC(C)(C)N | C=NCN.CC(C)=O | 160 | 24
C=C(C)OC(C)(N)C(O)=S | CC(=N)C(O)=S.CC(C)=O | 116 | -18
CNC(S)C(C)(C)O | CC(C)=O.CNCS | 354 | 55
C=C(C)OC(C)(N)C(O)=S | CC(=[NH2+])C(=O)[S-].CC(C)=O | 108 | 18
C=C(C)OCS | C=S.CC(C)=O | 142 | 24
COC(CN)OC(C)C | CC(C)=O.COCCN | 358 | 32